Lowest calculated barriers found (electronic energies, gas phase; reactants and products apart; closed-shell steps only)

**CNC1=CCN1.CP(C)CCN**

| product | barrier (kcal/mol) | reaction energy (kcal/mol) | kind |
|---|---|---|---|
| CN[C@H]1NC[C@@H]1NCCP(C)C | 85.2 ± 0.8 | -19.6 ± 0.8 | addition |

**C=CCC(C)(CC(=C)S)NO**

| product | barrier (kcal/mol) | reaction energy (kcal/mol) | kind |
|---|---|---|---|
| CC1(NO)CCCCC(=S)C1 | 39.9 ± 0.8 | -23.5 ± 0.8 |  |
| C=C(S)CC(=C)NO.C=CC | 59.7 ± 0.8 | 21.4 ± 0.8 | loss of propene |
| C=C(C)S.C=CCC(=C)NO | 60.4 ± 0.8 | 21.3 ± 0.8 |  |
| C=CC[C@]1(C)C[C@@H](S)CN1O | 66.5 ± 2.1 | -12.0 ± 0.8 |  |

**S[C@H](CCl)[C@@H]1CC2=C1CC2**

| product | barrier (kcal/mol) | reaction energy (kcal/mol) | kind |
|---|---|---|---|
| C=C1CC/C1=C\C(S)CCl | 28.3 ± 0.7 | -39.9 ± 0.7 | ring opening |
| C=C1C[C@@H]([C@H](S)CCl)C1=C | 31.0 ± 0.7 | -39.8 ± 0.7 | ring opening |
| S[C@H](CCl)[C@@H]1[C@@H]2[C@H]3CC[C@@]123 | 34.0 ± 0.8 | -2.1 ± 0.7 |  |
| S[C@@H]1[C@H](Cl)[C@@]23CC[C@@H]2C[C@@H]13 | 58.4 ± 2.1 | -29.3 ± 0.7 |  |
| C=C(S)C1CC2=C1CC2.Cl | 62.0 ± 0.7 | 16.9 ± 0.7 | loss of hydrogen chloride |

**C=CPC([SiH3])C(C)=O**

| product | barrier (kcal/mol) | reaction energy (kcal/mol) | kind |
|---|---|---|---|
| C=CP1[C@H]([SiH3])[C@@]1(C)O | 48.5 ± 0.6 | 11.9 ± 0.6 |  |
| CC1=CPC([SiH3])CO1 | 56.6 ± 0.6 | -3.5 ± 0.6 |  |
| C=C1OCCPC1[SiH3] | 57.5 ± 0.6 | 4.7 ± 0.6 |  |
| C=C/P=C\[SiH3].CC=O | 65.3 ± 0.6 | 27.3 ± 0.6 | loss of acetaldehyde |
| C=CPC([SiH3])C(=C)O | 69.7 ± 0.6 | 13.6 ± 0.6 | [1,3] hydrogen shift |
| C[C@]1(O)CC=P[C@H]1[SiH3] | 74.2 ± 0.7 | -9.0 ± 0.6 |  |